Easiest reactions found, calculated (gas phase, no zero-point energy; products apart; closed-shell steps only; from a machine-learned potential)

reactant: [BH3-]N(C#[O+])CC(N)=O
product: BN1CC(N)OC1=O
reaction energy: -139 ± 2 kJ/mol
barrier: 114 ± 2 kJ/mol

reactant: [BH3-]N(C#[O+])CC(N)=O
product: NC1(O)[BH2-]N(C#[O+])C1
reaction energy: 71 ± 2 kJ/mol
barrier: 366 ± 3 kJ/mol

* * *

reactant: CC[C@@]1(C)C[C@@H]2C(=S)[C@@H]21
product: C=C(C)CC.S=C1C=C1
reaction energy: 119 ± 3 kJ/mol
barrier: 251 ± 9 kJ/mol

* * *

reactant: CCOCC/C=C\N
product: CCOCCCC=N
reaction energy: -6 ± 2 kJ/mol
barrier: 297 ± 2 kJ/mol

reactant: CCOCC/C=C\N
product: C=CC=N.CCOC
reaction energy: 95 ± 2 kJ/mol
barrier: 308 ± 2 kJ/mol

reactant: CCOCC/C=C\N
product: C[C@@H]1OCC[C@H]1CN
reaction energy: -57 ± 2 kJ/mol
barrier: 415 ± 2 kJ/mol

reactant: CCOCC/C=C\N
product: C[C@@H]1OCC[C@@H]1CN
reaction energy: -53 ± 2 kJ/mol
barrier: 422 ± 3 kJ/mol

* * *

reactant: CC#C/C=C1/CC1(C)F
product: C=C(F)C(=C)C=C=CC
reaction energy: -74 ± 3 kJ/mol
barrier: 252 ± 3 kJ/mol

reactant: CC#C/C=C1/CC1(C)F
product: C=C1C/C1=C/C#CC.F
reaction energy: 86 ± 3 kJ/mol
barrier: 277 ± 3 kJ/mol

reactant: CC#C/C=C1/CC1(C)F
product: CC(F)=C=CC1=C(C)C1
reaction energy: 53 ± 3 kJ/mol
barrier: 314 ± 3 kJ/mol

* * *

reactant: O=C=C1C(=O)CC2CP1C2
product: C=CCC(=O)C(=C=O)P=C
reaction energy: 109 ± 3 kJ/mol
barrier: 278 ± 9 kJ/mol

reactant: O=C=C1C(=O)CC2CP1C2
product: O=C=C1C(O)=CC2CP1C2
reaction energy: 61 ± 3 kJ/mol
barrier: 293 ± 3 kJ/mol

reactant: O=C=C1C(=O)CC2CP1C2
product: C=C(O)C(=C=O)P1C=CC1
reaction energy: 143 ± 3 kJ/mol
barrier: 314 ± 3 kJ/mol

reactant: O=C=C1C(=O)CC2CP1C2
product: O=C=CC(=O)CC1C=PC1
reaction energy: 114 ± 3 kJ/mol
barrier: 343 ± 3 kJ/mol

reactant: O=C=C1C(=O)CC2CP1C2
product: O=C=CC1CP(C=C=O)C1
reaction energy: 122 ± 3 kJ/mol
barrier: 347 ± 3 kJ/mol

reactant: O=C=C1C(=O)CC2CP1C2
product: CP1CC=CC(=O)C1=C=O
reaction energy: -9 ± 3 kJ/mol
barrier: 396 ± 3 kJ/mol

* * *

reactant: C[C@@H]1COCC(=C=S)O[C@@H]1C
product: C=C(C=S)O[C@H](C)[C@H](C)C=O
reaction energy: -53 ± 3 kJ/mol
barrier: 235 ± 3 kJ/mol